Computed reactions, easiest found (gas phase, no zero-point energy; relative to separate molecules; products apart, ions in contact; closed-shell steps only)

C[Si]1(C)OC1CCl
- C=CO[Si](C)(C)Cl: barrier 25 ± 1 kcal/mol, ΔE -55 ± 1 kcal/mol
- C[Si](C)=[O+][CH-]CCl: barrier 47 ± 2 kcal/mol, ΔE 38 ± 2 kcal/mol
- C[Si](C)(O)/C=C/Cl: barrier 49 ± 1 kcal/mol, ΔE -31 ± 1 kcal/mol
- C[Si](C)(Cl)C1CO1: barrier 60 ± 1 kcal/mol, ΔE -12 ± 1 kcal/mol
- C=[Si](C)C(O)CCl: barrier 66 ± 1 kcal/mol, ΔE 38 ± 1 kcal/mol

CN(C)C.COS(=O)(=O)OC
- C.C[N+](C)(C)COS(=O)(=O)[O-]: barrier 80 ± 1 kcal/mol, ΔE -11 ± 1 kcal/mol
- C=O.COS(=O)[O-].C[NH+](C)C: barrier 80 ± 1 kcal/mol, ΔE -3 ± 1 kcal/mol
- COS(=O)(O)(CN(C)C)OC: barrier 91 ± 1 kcal/mol, ΔE 48 ± 1 kcal/mol
- CO.COS(=O)(=O)CN(C)C: barrier 96 ± 1 kcal/mol, ΔE 4 ± 1 kcal/mol
- COC.COS(=O)(=O)N(C)C: barrier 110 ± 1 kcal/mol, ΔE 4 ± 1 kcal/mol

CC=C=C(O)C(C)CC
- C/C=C\C(=O)C(C)CC: barrier 47 ± 1 kcal/mol, ΔE -24 ± 1 kcal/mol
- C/C=C\C.CCC#CO: barrier 64 ± 1 kcal/mol, ΔE 36 ± 1 kcal/mol
- C=CCC.CCC#CO: barrier 68 ± 1 kcal/mol, ΔE 37 ± 1 kcal/mol
- C=CC#CC(C)CC.O: barrier 74 ± 1 kcal/mol, ΔE 13 ± 1 kcal/mol
- C.C#CC(=O)C(C)CC: barrier 82 ± 1 kcal/mol, ΔE 13 ± 1 kcal/mol

COS(=O)(=O)OC.CP(C)C
- COS(=O)(O)(CP(C)C)OC: barrier 87 ± 1 kcal/mol, ΔE 51 ± 1 kcal/mol
- COS(C)(=O)(OC)OP(C)C: barrier 118 ± 1 kcal/mol, ΔE 40 ± 1 kcal/mol

OC[C@@](O)(C=S)[C@@H]1CN1
- C=O.O/C(=C\S)C1CN1: barrier 29 ± 1 kcal/mol, ΔE 17 ± 1 kcal/mol
- C1=NC1.OC/C(O)=C/S: barrier 40 ± 1 kcal/mol, ΔE 31 ± 1 kcal/mol
- C=S.O/C=C(\O)C1CN1: barrier 46 ± 1 kcal/mol, ΔE 23 ± 1 kcal/mol
- O.OCC(=C=S)C1CN1: barrier 70 ± 1 kcal/mol, ΔE 18 ± 1 kcal/mol

COC(=N)N(C)O
- CNC(=O)N(C)O: barrier 58 ± 1 kcal/mol, ΔE -20 ± 1 kcal/mol
- C=NC(=N)OC.O: barrier 64 ± 1 kcal/mol, ΔE -21 ± 1 kcal/mol
- CN(O)C#N.CO: barrier 70 ± 1 kcal/mol, ΔE 24 ± 1 kcal/mol
- CNO.COC#N: barrier 89 ± 1 kcal/mol, ΔE 28 ± 1 kcal/mol

C/C=N/C(=O)Br.C=C1PNC1=O
- C=C1PN[C@@]12OC(Br)=N[C@@H](C)O2: barrier 18 ± 1 kcal/mol, ΔE 6 ± 1 kcal/mol
- C=C1C(=O)NP1C(C)/N=C(\O)Br: barrier 34 ± 1 kcal/mol, ΔE -13 ± 1 kcal/mol
- C/C=N/[C@@](O)(Br)CC1=P2=[NH+][C@]12[O-]: barrier 37 ± 1 kcal/mol, ΔE -6 ± 1 kcal/mol
- C=C1C(=O)NP1OC(Br)/N=C/C: barrier 39 ± 1 kcal/mol, ΔE -23 ± 1 kcal/mol

COOC(C)=O.N=C/C(Cl)=C\N
- CC(=O)O.COC(Cl)(C=N)C=N: barrier 21 ± 1 kcal/mol, ΔE -54 ± 1 kcal/mol
- COOC(C)(O)N/C=C(/Cl)C=N: barrier 47 ± 1 kcal/mol, ΔE -3 ± 1 kcal/mol
- COO[C@@]1(C)ONC=C(Cl)[C@@H]1N: barrier 61 ± 1 kcal/mol, ΔE 36 ± 1 kcal/mol